Calculated reactions (gas phase, no zero-point energy; relative to separate molecules; machine-learned potential, ±0.6 kcal/mol)

reaction, barrier (kcal/mol)
NN1CC/C1=N\CS -> NN1CC/C1=[NH+]\C[S-] | 33.2
NN1CC/C1=N\CS -> C=NC1=CCN1N.S | 53.6
NN1CC/C1=N\CS -> [NH3+]N1[CH-]C/C1=N\CS | 75.9
CSC1=C(Br)N1.O=C(F)SCP -> CSC1=N[C@]1(Br)[C@](O)(F)SCP | 5.4
CSC1=C(Br)N1.O=C(F)SCP -> CS[C@]1(SCP)N[C@@]1(Br)C(=O)F | 12.8
C=CSC(C)(F)C#CC -> CC(F)=C=C(C)CC=S | 26.5
C=CSC(C)(F)C#CC -> C=C=S.CC=C=C(C)F | 47.4
C=CSC(C)(F)C#CC -> C=C(F)C#CC.CC=S | 50.1
C=CSC(C)(F)C#CC -> C=CSC(=C)C#CC.F | 52.9
C=CSC(C)(F)C#CC -> C=[C-]/[S+]=C(/C)C#CC.F | 56.4
C=CSC(C)(F)C#CC -> C=C=C=C(C)F.C=CS | 67.4